[R]CC(N)=S ([1,3] hydrogen shift): computed barriers against R (electronic energies, gas phase; lowest routes found; from a machine-learned potential, ±0.5 kcal/mol)

R = 4-methoxyphenyl: COc1ccc(CC(N)=S)cc1 → COc1ccc(CC(=N)S)cc1

barrier relative to R = H, reaction energy (kcal/mol)
aminomethyl: 3.0, 13.9
acetyl: 2.5, 12.1
4-pyridyl: 0.4, 10.4
dimethylamino: 2.5, 13.1
vinyl: 2.8, 10.8
carbamoyl: 3.3, 12.6
formyl: 1.9, 12.2
acetoxy: 2.5, 12.7
isopropenyl: 2.3, 11.9
propargyl: 1.4, 12.1
silyl: 0.4, 11.5
nitro: 2.9, 12.3
H: 0.0, 10.1
amino: 2.5, 12.6
carboxy: 1.9, 12.8
fluoromethyl: 2.1, 12.1
methoxymethyl: 2.1, 13.4
2-hydroxyethyl: 2.5, 12.6
dihydroxyboryl: 4.8, 10.1
4-fluorophenyl: 0.4, 10.7
2-thienyl: 0.9, 11.0
trimethylsilyl: -0.1, 11.7
tert-butyl: 0.0, 10.9
oxiranyl: 2.5, 12.7
cyclopropyl: 1.3, 11.3
fluoro: 2.8, 13.5
methylthio: 4.1, 11.5
chloromethyl: 1.5, 10.8
methoxy: 2.4, 12.3
4-methoxyphenyl: 0.4, 10.9
ethynyl: 1.4, 11.7
methylsulfinyl: 6.9, 14.7
trifluoromethoxy: 2.5, 13.1
difluoromethyl: 1.7, 11.7
phenoxy: 3.1, 13.8
ethyl: 0.0, 10.9
2-oxopropyl: 2.5, 13.8
hydroxymethyl: 2.5, 10.0
dimethylphosphino: 2.0, 11.3
2-furyl: 1.2, 11.5
mercapto: 1.7, 11.7
chloro: 2.1, 12.6
phenyl: 0.4, 10.8
bromo: 1.9, 12.2
carboxymethyl: 4.7, 14.0
methoxycarbonyl: 2.1, 12.7
isopropyl: 0.0, 11.1
methyl: 0.1, 10.7
allyl: 1.0, 11.4
cyanomethyl: 2.0, 10.4
propynyl: 1.3, 11.6
cyclobutyl: 0.1, 10.7
trifluoromethyl: 1.7, 11.9
cyano: 2.0, 12.1
4-(trifluoromethyl)phenyl: 0.5, 10.5
hydroxy: 2.5, 12.4
4-aminophenyl: 0.5, 11.1
methylsulfonyl: 5.6, 14.4
(R = H: 38.1 kcal/mol)